[1,4] hydrogen shift, calculated (gas phase, no zero-point energy; closed-shell steps only; ±0.7 kcal/mol)

(barrier, reaction energy; kcal/mol)
CC1C(=O)N(O)CCN1P | CC1C(O)=[N+]([O-])CCN1P | 13.8 | +10.8
FC#CN(S)C1C=C1 | FC=C=[N+]([S-])C1C=C1 | 30.0 | -13.2
C=C(N)C(=N)N1CC1 | C=C(N)[C-](N)[N+]1=CC1 | 53.8 | +46.3
CCC(C)C(=O)C(=O)SC | CC/C(C)=C([O-])/C(O)=[S+]/C | 59.3 | +47.9
C/C(NN)=C(/N)C#CN | C/C(=[NH+]\N)C([NH-])=C=CN | 68.2 | +36.8
C=C(ON)N(S)N=C=C=O | C/C(ON)=[N+](\[S-])N=C=C=O | 36.2 | +10.0